Isomers, calculated energies in kcal/mol (gas phase, electronic energies; best shapes found; ±0.6 kcal/mol)

C[SiH2]c1csc(=O)[nH]1 < O=C1C[SiH2]/C(=C/S)N1 < C[SiH2]/C(=C/S)N=C=O < OC1=N/C(=C\S)[SiH2]C1 < OC1=C[SiH2]/C(=C/S)N1 < N/C(=C\S)[SiH2]C=C=O < OC1=[NH+]/C(=C\[S-])[SiH2]C1
0, 13, 20, 22, 30, 34, 38